Easiest reactions found, calculated (electronic energies, gas phase; products apart; closed-shell steps only; machine-learned potential)

**O=C(C[SiH3])Oc1ccccc1**
- O=C=C[SiH3].Oc1ccccc1: Ea = 2.86 ± 0.03 eV   energy change 1.15 ± 0.03 eV
- O=C1C=CC=CC1.O=C=C[SiH3]: Ea = 3.04 ± 0.03 eV   energy change 1.96 ± 0.03 eV
- O=C(O)C[SiH3].c1ccccc#1: Ea = 3.26 ± 0.03 eV   energy change 3.24 ± 0.03 eV
- [C-]#[O+].[SiH3]COc1ccccc1: Ea = 4.53 ± 0.04 eV   energy change 1.18 ± 0.03 eV

**C=CN(C#CC)C(=O)CC**
- C=CN1[C][C@H](C)[C@@H](C)C1=O: Ea = 2.65 ± 0.03 eV   energy change 0.15 ± 0.03 eV
- CC#C/N=C/C.CC=C=O: Ea = 3.09 ± 0.03 eV   energy change 1.53 ± 0.03 eV
- C=CN=C=CC.CC=C=O: Ea = 3.20 ± 0.03 eV   energy change 1.34 ± 0.03 eV
- C#C.CC=C=NC(=O)CC: Ea = 3.23 ± 0.03 eV   energy change 1.53 ± 0.03 eV
- C=CN(C#CC)/C(O)=C/C: Ea = 3.26 ± 0.03 eV   energy change 1.12 ± 0.03 eV
- C#C.CC#C/N=C(\O)CC: Ea = 3.67 ± 0.03 eV   energy change 1.91 ± 0.03 eV

**C=CC(S/C=C/Br)C(=O)O**
- O=C(O)/C=C/CC(Br)C=S: Ea = 1.16 ± 0.03 eV   energy change -0.35 ± 0.03 eV
- C=C/C=C(\O)OC(Br)C=S: Ea = 1.84 ± 0.03 eV   energy change 1.19 ± 0.03 eV
- C/C=C/C(=O)O.S=C=CBr: Ea = 1.86 ± 0.03 eV   energy change 0.86 ± 0.03 eV
- C/C=C/S/C=C/Br.O=C=O: Ea = 2.03 ± 0.03 eV   energy change -0.38 ± 0.03 eV
- C=C=CC(=O)O.S=CCBr: Ea = 2.37 ± 0.03 eV   energy change 1.28 ± 0.03 eV
- C=C[C@H]1S[C@@H](CBr)OC1=O: Ea = 2.41 ± 0.03 eV   energy change -0.39 ± 0.03 eV
- C=C[C@H]1SC[C@H](Br)OC1=O: Ea = 2.43 ± 0.03 eV   energy change -0.22 ± 0.03 eV

**CS(=O)(=O)CC(=O)Oc1ccccc1**
- C=S(=O)(O)CC(=O)Oc1ccccc1: Ea = 2.81 ± 0.04 eV   energy change 1.93 ± 0.04 eV

**C=C1CCPC1CCOC**
- C=PC(CCOC)C(=C)C: Ea = 3.47 ± 0.09 eV   energy change 0.75 ± 0.03 eV
- COCC[C@H]1P[C@H]2C[C@@]12C: Ea = 3.57 ± 0.09 eV   energy change 0.91 ± 0.03 eV
- CC[C@]12CCP[C@H]1CCO2: Ea = 3.76 ± 0.03 eV   energy change -1.07 ± 0.03 eV
- C=C1C=PCC1.CCOC: Ea = 3.88 ± 0.03 eV   energy change 0.65 ± 0.03 eV

**CNC1(C)CCN=C1OC**
- C.CNC1=C(OC)N=CC1: Ea = 3.28 ± 0.03 eV   energy change 1.18 ± 0.03 eV
- CC/N=C(OC)\C(C)=N/C: Ea = 4.37 ± 0.03 eV   energy change 0.57 ± 0.03 eV

**C=CC(OC(F)(F)F)S/C=C/C1CCC1**
- FC(F)(F)OC1=CCC(C2CCC2)CS1: Ea = 2.73 ± 0.05 eV   energy change -0.99 ± 0.05 eV

**C#CC/C=C/SCC=C**
- C#CCC(C=S)CC=C: Ea = 1.35 ± 0.03 eV   energy change -0.09 ± 0.03 eV